Isomers by computed energy, kcal/mol (gas phase, no zero-point energy; best shapes found; from a machine-learned potential, ±0.5 kcal/mol)

CN1CCC(=O)C1O  0
CNCCC(=O)C=O  11
C[N+]12CCC1(O)[C-]2O  74

---

N=C/N=C(/F)C=C=O  0
O=C1N[C@@H]2N=C(F)[C@H]12  8
O=C=NC1C=C(F)N1  9
N=C1O[C@@]2(F)N=C[C@@H]12  25

---

C#CC(O)/C=C/CO  0
C#C[C@@H](O)C[C@H]1CO1  8
C=C1O[C@H]1C[C@H]1CO1  11

---

CC(N)(C=O)CN  0
C/C(O)=C(/N)CN  2
CC(O)C(=N)CN  3
NC[C@@]1(N)C[C@@H]1O  18

---

CC(O)COC(F)(F)F  0
CC(CO)OC(F)(F)F  1
OCCCOC(F)(F)F  4

---

FC[C@@H]1PNPC[C@H]1F  0
C[C@@]1(F)PNP[C@H]1CF  5
C[C@@]1(F)[C@H](CF)P1NP  26
C=C(F)C(CF)PNP  27

---

O=C1CS/C1=C/O  0
O=C1CS/C1=C\O  2
C=C1OC(O)C1=S  22
OC1OC2=C1SC2  63

---

CC1=CCC(S)OCO1  0
C/C=C1\CC(OCO)S1  8
CC#CCC(S)OCO  23

---

N=CC(=O)S  0
O=C1CNS1  13
O=C/C=N/S  18
O=C/C=[NH+]\[S-]  24
O=C=CNS  31
OC1=CNS1  36

---

CCB(C)C(C)N  0
C/C=[NH+]\[BH-](C)CC  1
CC[BH-](C)C(C)=[NH2+]  12
CC[B-]1(C)CC1[NH3+]  36